Computed activation energies (gas phase, electronic energies; relative to separate molecules; closed-shell steps only; machine-learned potential)

C=C1C(C)C[CH2:1][CH2:2][N:3]1N>>C=C(C(C)C[CH:1]=[CH2:2])[NH:3]N
broken C1–H4, C2–N3; formed N3–H4
Ea = 80.6 ± 0.6 kcal/mol

C=C1C(C)CC[CH2:1][N:2]1[NH2:3]>>C=C(C(C)CC[CH3:1])[N:2]=[NH:3]
broken C1–N2, N3–H4; formed C1–H4
Ea = 120.9 ± 0.7 kcal/mol

---

C[SiH2][C@H](Cl)[C@@:1]1([CH3:2])C[C@H:3]([Br:4])[O:5]1>>C[SiH2]C(Cl)[C:1](C[CH:3]=[O:5])=[CH2:2].[BrH:4]
broken C1–O5, C2–H6, C3–Br4; formed Br4–H6
Ea = 46.4 ± 0.7 kcal/mol

C[SiH2][C@@H](Cl)[C@:1]1(C)[CH2:2][C@@H:3](Br)[O:4]1>>Br[CH:3]=[O:4].C[SiH2]C(Cl)[C:1](C)=[CH2:2]
broken C1–O4, C2–C3
Ea = 49.8 ± 0.7 kcal/mol

C[SiH2][C@H](Cl)[C@@:1]1(C)[CH2:2][C@H:3](Br)[O:4]1>>Br[CH:3]=[CH2:2].C[SiH2]C(Cl)[C:1](C)=[O:4]
broken C1–C2, C3–O4
Ea = 68.5 ± 0.7 kcal/mol

C[SiH2][C@H](Cl)[C@@]1(C)[CH2:1][C@H:2]([Br:3])[O:4]1>>C[SiH2][C@H](Cl)[C@@]1(C)[CH:1]=[CH:2][OH+:4]1.[Br-:3]
broken C1–H5, C2–Br3; formed O4–H5
Ea = 99.6 ± 0.7 kcal/mol

---

C[C@H](CN)[C@H:1]([OH:2])[NH:3]N>>CC(CN)/[CH:1]=[N:3]\N.[OH2:2]
broken C1–O2, N3–H4; formed O2–H4
Ea = 52.5 ± 0.6 kcal/mol

C[C@H](CN)[C@H:1]([OH:2])[NH:3]N>>CC(CN)[CH:1]=[O:2].N[NH2:3]
broken C1–N3, O2–H4; formed N3–H4
Ea = 78.9 ± 0.6 kcal/mol

C[C@@H:1]([C@H](O)NN)[CH2:2][NH2:3]>>C[CH2:1]C(O)NN.[CH2:2]=[NH:3]
broken C1–C2, N3–H4; formed C1–H4
Ea = 106.2 ± 0.6 kcal/mol

---

CC([N:3](F)[C:2](=O)[OH:1])=[CH2:4]>>CC(=[N:3]F)[CH3:4].O=[C:2]=[O:1]
broken O1–H5, C2–N3; formed C4–H5
Ea = 26.7 ± 0.6 kcal/mol

CC([N:1](C(=O)O)[F:2])=[CH2:3]>>C/C(=[N:1]\C(=O)O)[CH2:3][F:2]
broken N1–F2; formed F2–C3
Ea = 40.7 ± 2.1 kcal/mol

C[C:3]([N:2](F)C(O)=[O:1])=[CH2:4]>>C[C:3]#[CH:4].OC([OH:1])=[N:2]F
broken N2–C3, C4–H5; formed O1–H5
Ea = 63.4 ± 0.6 kcal/mol

---

N[C@@H]1CN[C@@H]1[OH:1].O[C:2]12CN1[SiH2:3]2>>N[C@@H]1CN[C@@H]1[O:1][SiH2:3]N1C[C@@H:2]1O
broken O1–H4, C2–Si3; formed O1–Si3, H4–C2
Ea = 8.4 ± 0.8 kcal/mol

---

O=[C:1]=C1O[CH:4]([Cl:5])[O:3][CH2:2]1>>O=[C:1](C(O[CH:4]=[O:3])=[CH2:2])[Cl:5]
broken C2–O3, C4–Cl5; formed C1–Cl5
Ea = 25.4 ± 0.6 kcal/mol

---

COC[N:3](C#[C:4]C)[C:2](=O)[OH:1]>>COC[N:3]=C=[CH:4]C.O=[C:2]=[O:1]
broken O1–H5, C2–N3; formed C4–H5
Ea = 40.0 ± 0.7 kcal/mol

CO[CH2:1]N(C#[C:2]C)C(=O)O>>CO/[CH:1]=[N+](\[C-]=[CH:2]\C)C(=O)O
broken C1–H3; formed C2–H3
Ea = 70.5 ± 0.7 kcal/mol

CC#CN(C(=O)O)[CH2:1][O:2][CH3:3]>>CC#CN(C(=O)O)[CH3:1].[O:2]=[CH2:3]
broken C1–O2, C3–H4; formed C1–H4
Ea = 79.7 ± 0.7 kcal/mol

CC#CN(CO[CH3:3])[C:1](O)=[O:2]>>CC#CN1CO[CH2:3][C:1]1(O)[OH:2]
broken C3–H4; formed C1–C3, O2–H4
Ea = 85.3 ± 0.7 kcal/mol

---

C/N=C/[CH2:1][C:2](=O)[Cl:3]>>C/N=C/[CH:1]=[C:2]=O.[ClH:3]
broken C1–H4, C2–Cl3; formed Cl3–H4
Ea = 45.9 ± 0.5 kcal/mol

C/[N:1]=C/[CH2:2]C(=O)Cl>>C[NH:1]/C=[CH:2]\C(=O)Cl
broken C2–H3; formed N1–H3
Ea = 52.6 ± 0.5 kcal/mol

C/[N:1]=C/[CH2:2][C:3](Cl)=[O:4]>>C[N:1]1C=[CH:2][C:3]1(Cl)[OH:4]
broken C2–H5; formed N1–C3, O4–H5
Ea = 78.5 ± 0.5 kcal/mol

C/N=[CH:1]/[CH2:2][C:3](=O)[Cl:4]>>C/N=[CH:1]/[C:3](=O)[CH2:2][Cl:4]
broken C1–C2, C3–Cl4; formed C1–C3, C2–Cl4
Ea = 87.2 ± 0.6 kcal/mol

---

CC([N:3](N(C)C)[C:2](=O)[OH:1])=[CH2:4]>>CC(=[N:3]N(C)C)[CH3:4].O=[C:2]=[O:1]
broken O1–H5, C2–N3; formed C4–H5
Ea = 25.4 ± 0.7 kcal/mol

C=C(C)[N:3](N(C)C)[C:2](=O)[OH:1]>>C=C(C)[NH:3]N(C)C.O=[C:2]=[O:1]
broken O1–H4, C2–N3; formed N3–H4
Ea = 42.9 ± 0.7 kcal/mol

C=C(C)[N:2](C(O)=[O:1])[N:3](C)[CH3:4]>>C=C(C)[N:2]=C(O)[OH:1].C[N:3]=[CH2:4]
broken N2–N3, C4–H5; formed O1–H5
Ea = 68.0 ± 0.7 kcal/mol

C=[C:3]([N:2](C(O)=[O:1])N(C)C)[CH3:4]>>C=[C:3]=[CH2:4].CN(C)[N:2]=C(O)[OH:1]
broken N2–C3, C4–H5; formed O1–H5
Ea = 74.2 ± 0.7 kcal/mol

---

CC(ON)[C:1](N)(N)[SH:2]>>CC(ON)[C:1](N)=[NH2+].[SH-:2]
broken C1–S2
Ea = 24.5 ± 0.6 kcal/mol

CC(ON)C(N)([NH2:1])[SH:2]>>C[C@@H](ON)[C@](N)([NH3+:1])[S-:2]
broken S2–H3; formed N1–H3
Ea = 30.6 ± 0.6 kcal/mol

CC(ON)[C:1]([NH2:2])([NH2:3])[SH:4]>>CC(ON)[C:1]([NH2:2])=[NH:3].[SH2:4]
broken C1–S4, N2–H5, N3–H6; formed N2–H6, S4–H5
Ea = 54.9 ± 0.6 kcal/mol

CC(C(N)(N)[SH:3])[O:1][NH2:2]>>CC(C(N)(N)[S:3][NH2:2])[OH:1]
broken O1–N2, S3–H4; formed O1–H4, N2–S3
Ea = 63.5 ± 2.1 kcal/mol

NC(N)(S)[CH:2]([CH3:1])[O:3]N>>NC(N)(S)[CH:2]=[CH2:1].N[OH:3]
broken C1–H4, C2–O3; formed O3–H4
Ea = 73.2 ± 0.6 kcal/mol

---

Nc1ccc([N:3](O)[C:2](=O)[OH:1])[cH:4]c1>>NC1=C[CH2:4]/C(=[N:3]/O)C=C1.O=[C:2]=[O:1]
broken O1–H5, C2–N3; formed C4–H5
Ea = 36.3 ± 0.9 kcal/mol

O=C(O)N(O)c1ccc([NH2:2])[cH:1]c1>>O=C(O)N(O)C1=C[CH2:1]C(=[NH:2])C=C1
broken N2–H3; formed C1–H3
Ea = 89.3 ± 2.2 kcal/mol

---

C(=C1CC=CC1=[O:2])=[CH2:1]>>C(C1=C([OH:2])C=CC1)#[CH:1]
broken C1–H3; formed O2–H3
Ea = 43.7 ± 0.4 kcal/mol

C1=CC(=[O:3])C(=[C:2]=[CH2:1])C1>>C1=Cc2c([cH:2][cH:1][o:3]2)C1
broken C1–H4; formed C1–O3, C2–H4
Ea = 55.6 ± 0.3 kcal/mol

C=C=C1CC=[CH:1]C1=[O:2]>>C=C=C1CC=[C:1]=C1[OH:2]
broken C1–H3; formed O2–H3
Ea = 78.7 ± 0.3 kcal/mol

C=[C:1]=C1C(=O)C=C[CH2:2]1>>C=[CH:1]C1=[CH:2]C=CC1=O
broken C2–H3; formed C1–H3
Ea = 82.4 ± 0.3 kcal/mol

C=C=C1C(=O)[CH:2]=C[CH2:1]1>>C=C=C1C(=O)[CH2:2]C=[CH:1]1
broken C1–H3; formed C2–H3
Ea = 134.2 ± 0.3 kcal/mol